Computed reactions, easiest found (gas phase, no zero-point energy; reactants and products apart; ±0.8 kcal/mol)

{
  "reactant": "C=NC1(O)CN1.CC1=C(Cl)NN1",
  "reactions_kcal_mol": [
    {
      "product": "CC1=NN[C@@]1(Cl)CN[C@@]1(O)CN1",
      "barrier": 20.4,
      "reaction_energy": -33.6,
      "type": "addition"
    },
    {
      "product": "C=NC1(O)CN1.CC1NN=C1Cl",
      "barrier": 30.3,
      "reaction_energy": -9.1,
      "type": "hydrogen shift, carried by another molecule"
    }
  ]
}

---

{
  "reactant": "C=C1[C@@H](O)[C@@H](C)C[C@@]1(S)C=S",
  "reactions_kcal_mol": [
    {
      "product": "C[C@H]1C[C@]2(C=S)S[C@]2(C)[C@H]1O",
      "barrier": 50.8,
      "reaction_energy": -11.3
    },
    {
      "product": "C[C@H]1C[C@@](S)(C=S)[C@@]2(C)O[C@@H]12",
      "barrier": 64.8,
      "reaction_energy": 4.7
    },
    {
      "product": "C=CCC(S)(C=S)/C(C)=C/O",
      "barrier": 66.4,
      "reaction_energy": 17.4
    },
    {
      "product": "C=C1[C@H]2OSC[C@]1(S)C[C@@H]2C",
      "barrier": 78.9,
      "reaction_energy": 3.4
    },
    {
      "product": "C=C[C@](S)(C=S)C[C@H](C)C=O",
      "barrier": 84.8,
      "reaction_energy": 10.4
    }
  ]
}